Calculated reactions, lowest barriers found (electronic energies, gas phase; relative to separate molecules; products in contact; closed-shell steps only; from a machine-learned potential)

reaction, barrier, reaction energy (kJ/mol)
CC1=C(C)N2NC2O1>>CC(=O)/C(C)=N\C=N  70 ± 9  -138 ± 2
CC1=C(C)N2NC2O1>>CC1=NN=COC1C  164 ± 2  -84 ± 2
CC1=C(C)N2NC2O1>>CC1=NC(=N)OC1C  220 ± 3  -213 ± 2
CC1=C(C)N2NC2O1>>CC(=O)C(C)N1C=N1  266 ± 3  74 ± 2
CC(C)C1C=CCC1.N>>CC(C)[C@@H]1CC[C@H](N)C1  235 ± 3  -58 ± 3
CC(C)C1C=CCC1.N>>CC(C)[C@@H]1CCC[C@@H]1N  258 ± 3  -54 ± 3
C=NC/C=[O+]/C(C)=O>>C=COC(C)=[OH+].[C-]#[NH+]  302 ± 2  -32 ± 2
B[C@@]1(C)C[C@@]1(C)C#CC>>BC/C(C)=C(/C)C#CC  95 ± 3  -38 ± 3
B[C@@]1(C)C[C@@]1(C)C#CC>>B[C@@H]1[C@@H](C)[C@]1(C)C#CC  182 ± 3  -10 ± 3
B[C@@]1(C)C[C@@]1(C)C#CC>>BC(C)CC(C)=C=C=C  250 ± 3  36 ± 3